[1,3] hydrogen shift: 6 computed examples (gas phase, no zero-point energy; closed-shell steps only)

barrier, reaction energy in kcal/mol
CC(=O)CCON=O → C=C(O)CCON=O: 69.5 ± 0.6, +11.3 ± 0.6
N=C1CC=CSC1 → NC1=CC=CSC1: 61.5 ± 0.5, -1.8 ± 0.5
NCC1=CNCC1=O → NCc1c[nH]cc1O: 69.5 ± 0.6, +1.2 ± 0.6
CNC(F)N=S → CN/C(F)=N\S: 57.3 ± 2.0, -24.1 ± 2.0
ClCC1=CCN1 → Cl/C=C1\[CH-]C[NH2+]1: 76.1 ± 0.4, +48.4 ± 0.4
COC(=O)CON=O → CO/C(O)=C\ON=O: 72.8 ± 0.6, +29.7 ± 0.6